Computed reactions and their energies (gas phase, no zero-point energy; products apart; closed-shell steps only; ±2 kJ/mol)

# CC#CC1(F)CO1
→ CC#CC(F)C=O: ΔE -62 kJ/mol
→ CC1=C=C(F)CO1: ΔE 30 kJ/mol
→ CC#CC(=O)CF: ΔE -82 kJ/mol
→ C=C=C=C(F)CO: ΔE 11 kJ/mol
→ CC(F)=C=C1CO1: ΔE 54 kJ/mol
→ C=C=C=C1CO1.F: ΔE 140 kJ/mol
→ [CH]OC(F)C#CC: ΔE 214 kJ/mol
→ CC=C=C(F)C=O: ΔE -71 kJ/mol


# C#CC1OC=C(C)C=C1Cl
→ C#C/C=C(Cl)\C=C(\C)C=O: ΔE -9 kJ/mol
→ C#CC1OC=C(Cl)C=C1C: ΔE 2 kJ/mol